Easiest calculated reactions found for CC(C)(C)C=C=O, by partner (electronic energies, gas phase; reactants and products apart)

| partner | products | barrier (kcal/mol) | reaction energy (kcal/mol) |
|---|---|---|---|
| ozone | CC(C)(C)C1OOOC1=O | 6.7 ± 0.4 | -72.5 ± 0.5 |
| hydrogen bromide | CC(C)(C)CC(=O)Br | 8.6 ± 0.6 | -30.1 ± 0.6 |
| hydrogen chloride | CC(C)(C)CC(=O)Cl | 14.1 ± 0.6 | -28.6 ± 0.6 |
| 1,3-butadiene | C=C[C@@H]1CC(=O)[C@@H]1C(C)(C)C | 19.0 ± 0.5 | -21.1 ± 0.4 |
| nitrone | C=NC.CC(C)(C)C1OC1=O | 21.9 ± 2.1 | -28.6 ± 0.8 |
| ammonia | CC(C)(C)/C=C(/N)O | 26.5 ± 0.6 | -11.0 ± 0.6 |
| N,N-dimethylvinylamine | CC(OC#CC(C)(C)C)N(C)C | 30.5 ± 0.8 | +11.0 ± 0.9 |
| hydrazine | CC(C)(C)CC(=O)NN | 38.5 ± 0.6 | -44.0 ± 0.6 |
| pyrrole | CC(C)(C)/C=C(\O)n1cccc1 | 40.7 ± 0.8 | -13.2 ± 0.8 |
| hydrogen cyanide | CC(C)(C)C#COC=N | 44.7 ± 0.6 | +21.2 ± 0.7 |